Calculated reaction energies (electronic energies, gas phase; relative to separate molecules; ±1 kcal/mol)

Reactions of C=CC/C=C\C=O.Nc1ccccc1
* C[C@H](C/C=C\C=O)[C@@H]1C=CC=CC1=N, reaction energy 1 kcal/mol
* C=CC[C@H](CC=O)[C@H]1C=CC=CC1=N, reaction energy 5 kcal/mol